Isomers, calculated energies in kcal/mol (gas phase, electronic energies; best shapes found; ±0.6 kcal/mol)

| isomer | energy |
|---|---|
| CC(=O)C[SiH2]CC(=O)O | 0 |
| C[SiH2]CC(=O)OC(C)=O | 4 |
| C=C(O)C[SiH2]CC(=O)O | 13 |
| CC1=C[SiH2]CC(O)(O)O1 | 19 |
| CC1(O)C[SiH2]C=C(O)O1 | 20 |

| isomer | energy |
|---|---|
| CC[C@]1(N)CO[C@@](C)(O)C1 | 0 |
| C[C@H]1C[C@@H](O)C[C@]1(N)CO | 5 |
| CCC(N)(CO)CC(C)=O | 5 |
| C=C(O)CC(N)(CC)CO | 16 |
| CC[C@]1(CO)C[C@@](C)(O)N1 | 17 |

| isomer | energy |
|---|---|
| C[SiH](O)CC(N)=O | 0 |
| C[SiH2]COC(N)=O | 46 |
| NC(=O)C[SiH2]CO | 52 |
| NC1(O)C[SiH2]CO1 | 64 |
| N=C(O)C[SiH2]CO | 66 |

| isomer | energy |
|---|---|
| CC1=COCC1=N | 0 |
| CC1(C=O)CC1=N | 26 |
| C/C(C=O)=C1/CN1 | 28 |
| C[C@]1(C=O)[C@H]2CN21 | 42 |